Computed activation energies (gas phase, electronic energies; relative to separate molecules; from a machine-learned potential)

From C=C/C=C/C#CC.O

| product | barrier (kcal/mol) | kind |
|---|---|---|
| C=C/C=C/C=C(\C)O | 54.6 ± 0.3 | addition |
| CC#C/C=C/C(C)O | 58.2 ± 0.3 | addition |
| C=C/C=C/C(O)=C\C | 60.9 ± 0.3 | addition |
| C=CCC=C=C(C)O | 63.6 ± 0.3 | addition |

From BO.C/C=C/CC(C)=O

| product | barrier (kcal/mol) | kind |
|---|---|---|
| C/C=C/CC(C)OBO | 14.0 ± 0.6 | addition |
| CC(=O)CCC(C)BO | 14.9 ± 0.6 | addition |
| BOC(C)CCC(C)=O | 49.2 ± 0.6 | addition |
| BOC(CC)CC(C)=O | 57.0 ± 0.6 | addition |

From C#N.C=C/C=C\OC(F)(F)F

| product | barrier (kcal/mol) | kind |
|---|---|---|
| FC(F)(F)OC1C=CCC=N1 | 31.4 ± 0.8 | [4+2] cycloaddition |
| FC(F)(F)OC1C=CCN=C1 | 34.2 ± 0.8 | [4+2] cycloaddition |
| C/C=C\C(C#N)OC(F)(F)F | 41.6 ± 0.8 | addition |
| [C-]#[N+]C(/C=C/C)OC(F)(F)F | 54.1 ± 0.8 | addition |

From NCCC#CC(N)CO

| product | barrier (kcal/mol) | kind |
|---|---|---|
| C=O.NC=C=CCCN | 51.9 ± 0.6 | loss of formaldehyde |
| C=C=CC(N)CO.C=N | 55.9 ± 0.6 |  |
| C=C(N)C#CCCN.O | 72.1 ± 0.6 | loss of water |
| N.NCCC#C/C=C/O | 76.9 ± 0.6 | loss of ammonia |
| NC(/C=C1\CCN1)CO | 81.3 ± 0.6 |  |
| C=O.NCC#CCCN | 97.3 ± 0.6 | loss of formaldehyde |

From CC#C/C=C/C.P

| product | barrier (kcal/mol) | kind |
|---|---|---|
| CC=C=CC(C)P | 39.1 ± 2.1 | addition |

From C=C(C)CO.CN

| product | barrier (kcal/mol) | kind |
|---|---|---|
| CNCC(C)CO | 52.9 ± 0.5 | addition |